Retro-[2+2] cycloaddition: 6 computed examples (electronic energies, gas phase; products apart; closed-shell steps only; from a machine-learned potential)

barrier, reaction energy in kcal/mol
- CCC(CC)C1=CCO1 → C#CC(CC)CC.C=O: 75.3 ± 0.5, 21.8 ± 0.4
- C1C[C@H]([C@@H]2CN2)O1 → C=C.O=CC1CN1: 61.4 ± 0.5, 5.3 ± 0.5
- CC[C@@H]1C[C@@H]([SiH3])C1 → C=CCC.C=C[SiH3]: 65.1 ± 2.1, 21.1 ± 0.5
- C[C@]1(N)CO[C@@H]1N → C/C(N)=C\N.C=O: 45.2 ± 0.5, 17.3 ± 0.5
- C=C1N/C(=N/[SiH3])O1 → C=C=N.O=C=N[SiH3]: 41.0 ± 0.5, -7.3 ± 0.5
- C1C[C@H]([C@@H]2CN2)O1 → C=CC1CN1.C=O: 64.5 ± 0.5, 11.9 ± 0.5